Isomers, calculated energies in kcal/mol (electronic energies, gas phase; best shapes found; ±0.6 kcal/mol)

isomer,energy
O=C=NC1=CCCCC1,0.0
C=CCC1=NC(=O)CC1,13.5
C=CC1=NC(=O)CCC1,14.4
O=C=N[C@@H]1C[C@H]2C[C@@H]1C2,18.2
C=CCC/C=C\N=C=O,24.7
C=CCC/C=C/N=C=O,25.3
C=CCC(C=C)N=C=O,26.5
C=CC/C=C\COC#N,53.8

isomer,energy
O=C1C=CC(C(F)(F)F)N1,0.0
O=C1CC=C(C(F)(F)F)N1,2.8
O=C1CC(C(F)(F)F)C=N1,6.9
O=C1CCC(C(F)(F)F)=N1,9.4
OC1=NC(C(F)(F)F)C=C1,10.1
C=CC(N=C=O)C(F)(F)F,16.7
N#COC/C=C/C(F)(F)F,42.6
C=C/C(=N\[C]O)C(F)(F)F,70.2
O=C1[C@@H]2CN1[C@H]2C(F)(F)F,73.7

isomer,energy
CC/C=C/N[SiH3],0.0
CCC/C=N/[SiH3],1.3
CCC([SiH3])C=N,11.9
CCC/C=[NH+]/[SiH2-],31.6
CC/[C-]=C/[NH2+][SiH3],74.1

isomer,energy
C#CC(Cl)(CC(=O)O)ON,0.0
CC(=O)OC1=CC1(Cl)ON,18.3
C=C(O)OC1=CC1(Cl)ON,38.9